[3+2] cycloaddition: 15 computed examples (gas phase, no zero-point energy; relative to separate molecules)

reaction energy, barrier in eV
C=[N+](C)[O-].COCc1ccc[nH]1 | COCC1=C[C@H]2ON(C)C[C@H]2N1 | -0.35 ± 0.04 | 1.05 ± 0.04
Brc1ccc[nH]1.C#[N+][O-] | BrC1=C[C@H]2ON=C[C@H]2N1 | -1.03 ± 0.03 | 0.77 ± 0.03
C=[N+]=[N-].O=Cc1ccc[nH]1 | O=C[C@]12N=NC[C@H]1C=CN2 | -0.31 ± 0.03 | 1.10 ± 0.03
CC#Cc1ccc[nH]1.O=[O+][O-] | CC1=C(c2ccc[nH]2)OOO1 | -2.78 ± 0.04 | 0.24 ± 0.04
O=[O+][O-].c1c[nH]c(-c2cccs2)c1 | C1=CC2(c3ccc[nH]3)OOO[S+]2[CH-]1 | -0.05 ± 0.04 | 0.58 ± 0.10
Fc1ccc[nH]1.[N-]=[N+]=N | FC1=C[C@H]2N=NN[C@H]2N1 | -0.36 ± 0.03 | 1.28 ± 0.03
O=[O+][O-].c1ccc(Cc2ccc[nH]2)cc1 | C1=C[C@H]2OOO[C@@]2(Cc2ccccc2)N1 | -1.78 ± 0.05 | 0.06 ± 0.05
CC(=O)c1ccc[nH]1.O=[N+]([O-])O | CC(=O)C1=C[C@H]2ON(O)O[C@H]2N1 | 0.64 ± 0.04 | 1.70 ± 0.04
COc1ccc[nH]1.O=[O+][O-] | COC1=C[C@H]2OOO[C@H]2N1 | -2.01 ± 0.03 | 0.01 ± 0.03
C=[N+](C)[O-].OCc1ccc[nH]1 | CN1C[C@H]2NC(CO)=C[C@H]2O1 | -0.41 ± 0.03 | 1.00 ± 0.03
CC(=O)Nc1ccc[nH]1.CN=[N+]=[N-] | CC(=O)N[C@]12NC=C[C@H]1N=NN2C | -0.32 ± 0.04 | 1.24 ± 0.04
FC(F)c1ccc[nH]1.O=[O+][O-] | FC(F)[C@]12NC=C[C@H]1OOO2 | -1.63 ± 0.05 | 0.18 ± 0.05
O=[O+][O-].c1c[nH]c(-c2cccs2)c1 | C1=C[C@H]2OOO[C@@]2(c2cccs2)N1 | -1.62 ± 0.04 | 0.17 ± 0.04
N#CCc1ccc[nH]1.O=[O+][O-] | N#CC[C@]12NC=C[C@H]1OOO2 | -1.72 ± 0.04 | 0.10 ± 0.04
FC(F)(F)c1ccc(-c2ccc[nH]2)cc1.O=[O+][O-] | FC(F)(F)c1ccc([C@]23NC=C[C@H]2OOO3)cc1 | -1.59 ± 0.06 | 0.24 ± 0.06